Ring opening, calculated barrier and reaction energy (electronic energies, gas phase; closed-shell steps only; machine-learned potential)

(barrier, reaction energy; kcal/mol)
F/C=C1/C=CC1Cl → FC=C=C/C=C/Cl: 37.2 ± 0.5, 6.9 ± 0.5
C#CC(=O)C1NO1 → C#CC(=O)/C=[NH+]\[O-]: 43.8 ± 2.1, -9.0 ± 0.5
CPCC1CSCN1 → C=[NH+]C(C[S-])CPC: 63.2 ± 2.1, 53.2 ± 2.1
S=C=C1OCP1 → C=[PH]=C([O-])C#[S+]: 42.2 ± 2.1, 23.1 ± 2.1
CC[C@@]12N[C@@H](S1)C2=O → CCC1([S-])[NH+]=CC1=O: 11.3 ± 0.6, 6.0 ± 0.6
C1SC2=NNC12 → N=NC1=CCS1: 21.8 ± 0.5, -30.4 ± 0.4
N[C@@]1(O)C=N[C@@H]1Cl → N/C(O)=C/N=C/Cl: 29.9 ± 0.5, -17.5 ± 0.5
NC1=C(F)SC1 → C=C(N)C(F)=S: 24.8 ± 0.4, -14.6 ± 0.4
CCSC1C=C(Cl)C=CC1 → C=C/C=C(Cl)\C=C\SCC: 45.8 ± 0.7, 14.5 ± 0.7
CSC1=COO1 → CSC(=O)C=O: 12.0 ± 2.0, -92.7 ± 0.4